Calculated barriers (electronic energies, gas phase; relative to separate molecules; closed-shell steps only)

product, barrier (kJ/mol)

**CCC(N)(C=N)SCOC**
CCC(=N)C(N)SCOC	142 ± 3
CCC(=N)C=N.COCS	181 ± 3
C=C.COCS/C(N)=C/N	251 ± 3  (loss of ethylene)
CCC([S-])(C=N)[NH2+]COC	256 ± 3  ([1,3] shift of a group)
CCC([NH3+])([C-]=N)SCOC	262 ± 3  ([1,3] hydrogen shift)
C=O.CCC(N)(C=N)SC	327 ± 3  (loss of formaldehyde)


**CONP(C)O**
COP(C)(=N)O	180 ± 9  ([1,2] shift of a group)
CO/N=P/C.O	234 ± 2  (loss of water)
COP(C)NO	244 ± 2
CO/N=P\C.O	249 ± 2  (loss of water)
C.CONP=O	272 ± 2  (loss of methane)
C=PNOC.O	278 ± 2  (loss of water)
C.CO/N=P\O	335 ± 2  (loss of methane)
C.CO/N=P/O	357 ± 2  (loss of methane)


**CC(=O)C1CO1.O=CC1(F)NO1**
C=C(O[C@H](O)[C@@]1(F)NO1)[C@@H]1CO1	123 ± 4  (addition)


**C/N=c1/sonc1S.CC1=CC(N)C1**
C/N=c1/sonc1S[C@@]1(C)C[C@@H](N)C1	134 ± 4  (addition)
C=C1C[C@H](N)[C@@H]1[C@]1(NC)SON=C1S	142 ± 4  (addition)
C=N[C@]1([C@@]2(C)C[C@H](N)C2)SON=C1S	158 ± 4  (addition)
C=C1C[C@H](N)[C@@H]1[C@@]1(S)NOS/C1=N/C	179 ± 4  (addition)
C/N=C1/SON([C@H]2C(C)=C[C@H]2N)[C@@H]1S	192 ± 4  (addition)